Calculated reaction energies (gas phase, no zero-point energy; products apart; closed-shell steps only; ±0.6 kcal/mol)

reaction, reaction energy (kcal/mol)
C=CC/C=C/CCC#N -> C=C=NC(C=C)CC=C | 31
C=CC/C=C/CCC#N -> C[C@@H]1C[C@H]1/C=C/CC#N | 3
C=CC/C=C/CCC#N -> C#CCCC#N.C=CC | 36
C=CC/C=C/CCC#N -> C=CCC[C@@H]1C[C@H]1C#N | 6
C=CC/C=C/CCC#N -> C=C/C=C/C1CC[C]N1 | 34
C=CC/C=C/CCC#N -> C=C=CCC=C.C=C=N | 62
C=CC/C=C/CCC#N -> C=CCC1=CCCC1=N | -6
CC#C/C(C)=C(\C)S -> C=C(S)C(C)=C=CC | 4
CC#C/C(C)=C(\C)S -> CC=C=C(C)C(C)=S | -2
O=C(Cc1ccc(F)cc1)B(O)O -> O=C1C[C@@H]2C=CC(F)=C[C@H]2OB1O | 29